Lowest calculated barriers found (gas phase, no zero-point energy; reactants and products apart; closed-shell steps only; ±0.6 kcal/mol)

**C/C=C/C(C)(N)C(=O)Cl**

| product | barrier (kcal/mol) | reaction energy (kcal/mol) | kind |
|---|---|---|---|
| C[C@H](Cl)[C@H]1C(=O)[C@@]1(C)N | 59 | 29 |  |
| C=C[C@H]1[C@@](C)(N)[C@]1(O)Cl | 62 | 28 |  |
| C/C=[C-]/C(C)([NH3+])C(=O)Cl | 67 | 65 | [1,3] hydrogen shift |
| C=C(/C=C/C)C(=O)Cl.N | 70 | 14 | loss of ammonia |

---

**C#CC(=C)OC.S=C1NNO1**

| product | barrier (kcal/mol) | reaction energy (kcal/mol) | kind |
|---|---|---|---|
| C=C(/C=C/SC1=NNO1)OC | 28 | -33 | addition |
| COC1=C=CSC2(C1)NNO2 | 30 | -6 | [4+2] cycloaddition |
| COC1=C=CC2(NNO2)SC1 | 32 | -4 | [4+2] cycloaddition |
| C=C=C(CN1NOC1=S)OC | 46 | -23 | addition |

---

**COC(=O)N1[C@H]2O[C@]21C**

| product | barrier (kcal/mol) | reaction energy (kcal/mol) | kind |
|---|---|---|---|
| COC(=O)/N=C(\C)C=O | 5 | -64 |  |
| COC(=O)/N=C/C(C)=O | 5 | -65 |  |

---

**CCC(=O)[C@H]1O[C@H]1O**

| product | barrier (kcal/mol) | reaction energy (kcal/mol) | kind |
|---|---|---|---|
| CCC(=O)C(O)C=O | 46 | -15 |  |